Easiest reactions found, calculated (gas phase, no zero-point energy; products apart)

NC(=O)c1ccc(Cc2ccccc2)[nH]1
1. N=C(O)c1ccc(Cc2ccccc2)[nH]1; barrier 48.5 ± 1.1 kcal/mol; energy change +13.7 ± 1.1 kcal/mol  ([1,3] hydrogen shift)

* * *

OCc1ccc(CCl)[nH]1
1. OCC1C=CC(CCl)=N1; barrier 49.0 ± 0.6 kcal/mol; energy change +13.2 ± 0.6 kcal/mol  ([1,5] hydrogen shift)
2. OCC1=NC(CCl)C=C1; barrier 52.0 ± 0.6 kcal/mol; energy change +12.2 ± 0.6 kcal/mol  ([1,5] hydrogen shift)
3. C=O.ClCc1ccc[nH]1; barrier 77.8 ± 0.6 kcal/mol; energy change +21.4 ± 0.6 kcal/mol  (loss of formaldehyde)
4. OCC1C=C/C(=C/Cl)N1; barrier 92.0 ± 0.6 kcal/mol; energy change +18.2 ± 0.6 kcal/mol  ([1,5] hydrogen shift)

* * *

C[Si](C)(C)c1ccc(Br)[nH]1
1. C[Si](C)(C)C1C=CC(Br)=N1; barrier 47.0 ± 0.7 kcal/mol; energy change +9.6 ± 0.7 kcal/mol  ([1,5] hydrogen shift)
2. C[Si](C)(C)C1=NC(Br)C=C1; barrier 52.5 ± 0.7 kcal/mol; energy change +16.9 ± 0.7 kcal/mol  ([1,5] hydrogen shift)
3. C[Si](C)(C)C=C=CC(=N)Br; barrier 94.0 ± 0.7 kcal/mol; energy change +34.2 ± 0.7 kcal/mol
4. C[SiH](C)CC1(Br)C=C[C]N1; barrier 135.2 ± 0.7 kcal/mol; energy change +60.5 ± 0.7 kcal/mol

* * *

CP(C)c1ccc(C(=O)O)[nH]1
1. CP(C)C1=NC(=C=O)C=C1.O; barrier 47.5 ± 0.8 kcal/mol; energy change +49.5 ± 0.8 kcal/mol  (loss of water)
2. CP(C)C1C=CC(C(=O)O)=N1; barrier 54.3 ± 0.8 kcal/mol; energy change +21.8 ± 0.8 kcal/mol  ([1,5] hydrogen shift)
3. CP(C)c1ccc[nH]1.O=C=O; barrier 66.0 ± 0.8 kcal/mol; energy change +1.1 ± 0.8 kcal/mol  (loss of carbon dioxide)
4. CP(C)C=C=CC(=N)C(=O)O; barrier 105.4 ± 0.8 kcal/mol; energy change +50.2 ± 0.8 kcal/mol

* * *

Nc1ccc(-c2ccc[nH]2)cc1
1. Nc1ccc(C2=NCC=C2)cc1; barrier 48.0 ± 0.8 kcal/mol; energy change +12.2 ± 0.8 kcal/mol  ([1,5] hydrogen shift)
2. N=C1C=CC(c2ccc[nH]2)=CC1; barrier 80.8 ± 0.8 kcal/mol; energy change +26.9 ± 0.8 kcal/mol  (hydrogen shift)

* * *

COc1ccc(C)[nH]1
1. COC1=NC(C)C=C1; barrier 47.4 ± 0.6 kcal/mol; energy change +3.0 ± 0.6 kcal/mol  ([1,5] hydrogen shift)
2. COC1C=CC(C)=N1; barrier 52.3 ± 0.6 kcal/mol; energy change +13.8 ± 0.6 kcal/mol  ([1,5] hydrogen shift)
3. C[OH+][c-]1ccc(C)n1; barrier 67.0 ± 0.6 kcal/mol; energy change +59.5 ± 0.6 kcal/mol  ([1,3] hydrogen shift)
4. C[C@@H]1C=C[C@@]2(CO2)N1; barrier 88.9 ± 0.6 kcal/mol; energy change +24.8 ± 0.6 kcal/mol
5. C=C=C/C=C(\N)OC; barrier 91.1 ± 0.6 kcal/mol; energy change +39.5 ± 0.6 kcal/mol

* * *

O=[N+]([O-])c1ccc[nH]1
1. [O-]/[N+](O)=C1\C=CC=N1; barrier 26.5 ± 0.6 kcal/mol; energy change +17.5 ± 0.6 kcal/mol  ([1,4] hydrogen shift)
2. [O-]N(O)C1=C=CC=[NH+]1; barrier 62.2 ± 0.6 kcal/mol; energy change +61.6 ± 0.6 kcal/mol  ([1,4] hydrogen shift)
3. O=NOc1ccc[nH]1; barrier 68.5 ± 2.1 kcal/mol; energy change +4.4 ± 0.6 kcal/mol  ([1,2] shift of a group)
4. N=C/C=C\C(=O)N=O; barrier 101.5 ± 0.6 kcal/mol; energy change +20.2 ± 2.1 kcal/mol

* * *

COc1ccc(OC)[nH]1
1. COC1=CC(C)C(=O)N1; barrier 47.7 ± 2.1 kcal/mol; energy change -24.3 ± 0.6 kcal/mol  ([1,3] shift of a group)
2. COC1=NC(OC)C=C1; barrier 51.5 ± 0.6 kcal/mol; energy change +2.5 ± 0.6 kcal/mol  ([1,5] hydrogen shift)
3. C=O.COc1ccc[nH]1; barrier 116.6 ± 0.7 kcal/mol; energy change +10.5 ± 0.6 kcal/mol  (loss of formaldehyde)

* * *

FC(F)(F)Oc1ccc[nH]1
1. FC(F)(F)OC1=NCC=C1; barrier 47.0 ± 0.7 kcal/mol; energy change +6.7 ± 0.7 kcal/mol  ([1,5] hydrogen shift)
2. FC(F)(F)OC1C=CC=N1; barrier 51.7 ± 0.7 kcal/mol; energy change +15.7 ± 0.7 kcal/mol  ([1,5] hydrogen shift)
3. Fc1ccc[nH]1.O=C(F)F; barrier 83.0 ± 0.7 kcal/mol; energy change +12.2 ± 0.7 kcal/mol

* * *

COCc1ccc[nH]1
1. COCC1C=CC=N1; barrier 49.9 ± 0.6 kcal/mol; energy change +16.0 ± 0.6 kcal/mol  ([1,5] hydrogen shift)
2. COCC1=NCC=C1; barrier 50.4 ± 0.6 kcal/mol; energy change +14.2 ± 0.6 kcal/mol  ([1,5] hydrogen shift)
3. C=C1CC=CN1.C=O; barrier 60.6 ± 0.6 kcal/mol; energy change +31.2 ± 0.6 kcal/mol  (loss of formaldehyde)
4. C1=CC2(COC2)NC1; barrier 85.3 ± 0.6 kcal/mol; energy change +29.3 ± 0.6 kcal/mol
5. CO/C=C1/C=CCN1; barrier 90.8 ± 0.6 kcal/mol; energy change +20.7 ± 0.6 kcal/mol  ([1,5] hydrogen shift)

* * *

c1ccc(Oc2ccc(C3CO3)[nH]2)cc1
1. O=CCc1ccc(Oc2ccccc2)[nH]1; barrier 45.3 ± 2.3 kcal/mol; energy change -21.0 ± 1.1 kcal/mol

* * *

CSc1ccc(C(C)C)[nH]1
1. CSC1=NC(C(C)C)C=C1; barrier 49.9 ± 0.7 kcal/mol; energy change +10.0 ± 0.7 kcal/mol  ([1,5] hydrogen shift)
2. CSC1C=CC(C(C)C)=N1; barrier 52.1 ± 0.7 kcal/mol; energy change +13.7 ± 0.7 kcal/mol  ([1,5] hydrogen shift)